Computed barriers for different R in [R][SiH2]Cl with hydroxyborane (electronic energies, gas phase; relative to separate molecules; lowest routes found; machine-learned potential, ±0.5 kcal/mol)

R = cyclobutyl: BO.Cl[SiH2]C1CCC1 → Cl[BH2-][OH+][SiH2]C1CCC1

R,barrier / kcal/mol,reaction energy / kcal/mol
difluoromethyl,12.2,-0.2
cyanomethyl,14.1,0.3
dimethylamino,14.2,-2.3
2-thienyl,15.7,-1.6
oxiranyl,15.8,-0.8
ethynyl,16.4,-0.6
trimethylsilyl,16.5,-1.5
ethyl,17.6,0.5
silyl,17.8,-0.5
cyclobutyl,17.8,-0.9
cyclopropyl,18.9,-0.5